Calculated start, saddle point and product (electronic energies, gas phase; ±0.5 kcal/mol)

CBC/C=N\C#N → C=CN=C=NBC ([1,5] shift of a group)

14
reactant, positions in Å
C 1.1 -0.6 1.2
B -0.1 0.3 1.2
C -0.7 1.0 -0.1
C 0.1 0.9 -1.3
N 0.2 -0.2 -2.1
C -0.5 -1.3 -1.7
N -1.0 -2.3 -1.4
H 1.7 -0.7 2.1
H 0.7 -1.7 1.1
H 1.8 -0.5 0.4
H -0.7 0.5 2.2
H -1.7 0.4 -0.2
H -1.0 2.0 0.2
H 0.6 1.7 -1.6

14
transition state, 23.2 kcal/mol above the reactant
C 1.1 -1.0 1.2
B -0.4 -0.7 0.7
C -0.6 1.2 -0.1
C 0.0 1.2 -1.4
N -0.1 0.2 -2.3
C -0.6 -0.8 -1.6
N -0.8 -1.5 -0.7
H 1.3 -0.3 2.0
H 1.1 -2.0 1.6
H 1.8 -1.0 0.4
H -1.3 -0.6 1.4
H -1.6 0.9 -0.1
H -0.3 2.0 0.5
H 0.8 1.9 -1.7

14
product, -15.2 kcal/mol relative to the reactant
C 0.9 -2.8 1.3
B -0.0 -1.6 1.1
C -1.2 2.7 -1.1
C -0.0 2.4 -1.6
N 0.7 1.2 -1.3
C 0.4 0.4 -0.6
N 0.3 -0.6 0.2
H 1.3 -2.8 2.4
H 0.4 -3.7 1.3
H 1.8 -2.8 0.7
H -1.1 -1.5 1.7
H -1.7 2.1 -0.3
H -1.7 3.6 -1.3
H 0.4 3.0 -2.4

Changing bonds at start, saddle and product (Å; atoms numbered as listed): B2–C3 1.59, 2.12, 4.94; B2–N7 3.81, 1.61, 1.41